Hydrogen transfer between molecules, calculated reaction energy and barrier (gas phase, electronic energies; relative to separate molecules; products in contact; closed-shell steps only; ±2 kcal/mol)

reaction energy, barrier in kcal/mol
CC(C)=CN=S.CC(O)SCO → CC(C)=C[N-]S.CC(O)/[S+]=C\O: 31.1, 39.5
CC(=O)C(=O)F.CSB(C)C → C/C(O)=C(/[O-])F.C=[S+]B(C)C: 47.4, 55.3
CC1CP1NN.CCSCN=O → CC1CP1#[N+]N.CCSC[N-]O: 17.2, 36.3
C=C=CC=C=S.NN(O)COO → C=C/C=C\C#[S+].[NH-]N(O)COO: 26.1, 45.8